Calculated reactions, lowest barriers found (gas phase, electronic energies; closed-shell steps only)

reaction, barrier, reaction energy (kcal/mol)
C=C(CCl)C1(C)CC1 -> CC1(C2(Cl)CC2)CC1 | 63.8 ± 2.1 | 5.9 ± 0.6
C=C(CCl)C1(C)CC1 -> C=C/C(C)=C(\C)CCl | 64.5 ± 2.1 | -9.0 ± 0.6
C=C(CCl)C1(C)CC1 -> C=C(CC)C(=C)CCl | 68.0 ± 2.1 | -7.6 ± 0.6
C=C(CCl)C1(C)CC1 -> CC1(CCl)CC12CC2 | 83.7 ± 2.1 | 11.3 ± 0.6